Isomers, calculated energies in kJ/mol (gas phase, electronic energies; best shapes found; ±2 kJ/mol)

CSC(=O)CON  0
COC(=S)CON  52
CO[C@H]1S[C@H]1ON  111
CO/C(S)=C\ON  123
CO/C(S)=C/ON  128
COC1(S)CON1  133

---

C=N/C(C#CC)=C(\C)S  0
C=C=C1SC(C)/C1=N/C  8
C=C=C[C@]1(N=C)S[C@@H]1C  30
C=C=C=C(N=C)C(C)S  73
CC(S)C1=NCCC#C1  117
C=C=C1/C(=N/C)C1(C)S  147

---

C=CC(C)(Cl)CO  0
C/C(Cl)=C(/C)CO  0
C=C(CO)C(C)Cl  5
C[C@H](Cl)[C@]1(C)CO1  34

---

CC1(Cl)CPCSC1  0
CC1(CCl)CSCP1  9
CSC/P=C(\C)CCl  94
C=PC(C)(CS)CCl  102

---

CCC(=S)OC(C)C  0
CCC(=S)CC(C)O  30
C=CCC(O)(S)CC  47
CC[C@]1(S)C[C@H](C)O1  66

---

C/C(Cl)=N/OCC=O  0
C/C(Cl)=N\OCC=O  11
CC1(Cl)NOC=CO1  21